[R]C(C=O)=CC=C ([1,5] hydrogen shift): computed barriers for 16 substituents R (electronic energies, gas phase; lowest routes found; ±0.5 kcal/mol)

R = chloromethyl: C=C/C=C(\C=O)CCl → C=C=C/C(=C\O)CCl

barrier, reaction energy (kcal/mol)
- fluoromethyl  41  17
- ethynyl  41  18
- 4-fluorophenyl  41  19
- silyl  42  18
- chloromethyl  42  19
- trifluoromethoxy  42  20
- chloro  43  20
- cyclopropyl  43  20
- acetamido  44  21
- ethyl  44  21
- 2-hydroxyethyl  44  21
- mercapto  44  22
- acetoxy  45  22
- oxiranyl  45  21
- 2-oxopropyl  45  22
- methoxy  47  24